Calculated reaction path (electronic energies, gas phase; machine-learned potential, ±0.7 kcal/mol)

C/C=C(/CCSC)N=C=O → C=C/C(CCSC)=N\C=O ([1,5] hydrogen shift)

Reactant (Å):
C -1.8 2.6 0.1
C -0.9 1.5 0.4
C -0.9 0.3 -0.2
C -0.1 -0.9 0.1
C 1.0 -0.7 1.2
S 1.9 -2.1 1.6
C 2.9 -2.3 0.1
N -1.8 0.0 -1.3
C -2.6 0.6 -2.0
O -3.3 1.0 -2.8
H -1.5 3.1 -0.9
H -2.8 2.3 -0.0
H -1.7 3.4 0.8
H -0.2 1.6 1.2
H -0.7 -1.7 0.4
H 0.4 -1.2 -0.8
H 1.7 0.1 1.0
H 0.5 -0.4 2.1
H 2.3 -2.6 -0.7
H 3.6 -3.1 0.3
H 3.4 -1.4 -0.1

Transition state (Å), 46 kcal/mol above it:
C -1.7 2.5 0.0
C -0.8 1.5 0.5
C -0.8 0.3 -0.3
C -0.1 -0.9 0.2
C 1.0 -0.6 1.2
S 2.0 -2.1 1.6
C 2.9 -2.3 0.1
N -1.7 0.1 -1.3
C -2.6 1.0 -1.6
O -3.3 1.3 -2.5
H -1.5 2.9 -1.0
H -2.8 1.7 -0.5
H -2.1 3.3 0.7
H -0.5 1.5 1.5
H -0.8 -1.6 0.6
H 0.4 -1.4 -0.7
H 1.7 0.2 0.8
H 0.6 -0.3 2.1
H 2.3 -2.5 -0.8
H 3.6 -3.1 0.2
H 3.5 -1.4 -0.2

Product (Å), at +18 kcal/mol:
C -1.6 2.5 0.9
C -1.4 1.2 1.0
C -1.0 0.3 -0.0
C -0.1 -0.9 0.4
C 1.3 -0.3 0.6
S 2.5 -1.6 1.2
C 2.7 -2.5 -0.4
N -1.4 0.4 -1.2
C -2.2 1.3 -1.7
O -1.9 2.3 -2.4
H -1.4 3.0 -0.1
H -3.3 1.0 -1.6
H -1.8 3.2 1.7
H -1.5 0.8 2.0
H -0.5 -1.3 1.3
H -0.1 -1.6 -0.4
H 1.7 0.1 -0.3
H 1.3 0.4 1.4
H 1.7 -3.0 -0.7
H 3.4 -3.3 -0.2
H 3.0 -1.9 -1.1

Changing bonds at start, saddle and product (Å; atoms numbered as listed): C1–H12 1.09, 1.53, 3.37; C9–H12 2.60, 1.27, 1.10


C=C[C@H](F)[C@](C)(Br)OCC → Br.C=CC(F)C(=C)OCC (loss of hydrogen bromide)

Reactant (Å):
C -1.6 -0.2 2.7
C -0.7 0.6 2.2
C 0.6 0.2 1.6
F 1.7 0.8 2.3
C 0.8 0.5 0.1
C 2.2 0.1 -0.3
Br 0.7 2.5 -0.1
O -0.3 -0.2 -0.5
C -0.2 -0.2 -1.9
C -1.6 -0.6 -2.4
H -2.5 0.1 3.1
H -1.4 -1.3 2.6
H -0.8 1.7 2.3
H 0.7 -0.9 1.8
H 2.3 0.4 -1.4
H 2.9 0.6 0.3
H 2.3 -1.0 -0.2
H 0.5 -0.9 -2.2
H 0.0 0.8 -2.3
H -1.9 -1.6 -1.9
H -2.3 0.1 -2.1
H -1.6 -0.7 -3.4

Transition state (Å), 31 kcal/mol above it:
C -1.7 -0.4 2.6
C -0.6 0.2 2.1
C 0.6 -0.6 1.7
F 1.7 -0.3 2.5
C 0.9 -0.3 0.2
C 2.1 0.4 -0.2
Br 0.1 2.8 -0.4
O -0.0 -0.6 -0.5
C -0.0 -0.3 -2.0
C -1.5 -0.0 -2.3
H -2.6 0.1 2.9
H -1.7 -1.5 2.7
H -0.6 1.3 2.0
H 0.4 -1.6 1.8
H 2.5 0.1 -1.2
H 1.7 1.4 -0.2
H 2.9 0.3 0.6
H 0.4 -1.1 -2.5
H 0.6 0.6 -2.1
H -2.1 -0.9 -2.1
H -1.8 0.9 -1.8
H -1.5 0.2 -3.4

Product (Å), at +16 kcal/mol:
C -1.6 -0.0 2.7
C -0.4 0.4 2.2
C 0.6 -0.6 1.7
F 1.7 -0.5 2.4
C 0.9 -0.3 0.2
C 2.1 0.1 -0.2
Br 0.4 3.4 -0.3
O -0.2 -0.6 -0.5
C -0.1 -0.4 -1.9
C -1.4 -0.7 -2.5
H -2.3 0.7 3.0
H -1.9 -1.0 2.6
H -0.1 1.4 2.2
H 0.2 -1.6 1.8
H 2.3 0.3 -1.2
H 1.1 2.2 -0.1
H 2.9 0.3 0.5
H 0.7 -1.0 -2.3
H 0.2 0.7 -2.1
H -1.7 -1.7 -2.3
H -2.2 -0.1 -2.1
H -1.4 -0.6 -3.6

Changing bonds at start, saddle and product (Å; atoms numbered as listed): C5–Br7 2.01, 3.31, 3.82; C6–H16 1.09, 1.15, 2.30; Br7–H16 2.99, 2.19, 1.43